Isomers, calculated energies in kcal/mol (gas phase, no zero-point energy; best shapes found; ±0.6 kcal/mol)

NC(Cl)(Cl)N=O  0.0
N=C(Cl)N(O)Cl  10.9
N/C(Cl)=[N+](\[O-])Cl  14.2
N/C(Cl)=N/OCl  21.1

N/C(C=O)=C\C(O)S  0.0
N/C(=C/CO)SC=O  5.7
NC(S)(C=O)/C=C/O  9.7
N[C@]1(S)[C@@H](C=O)[C@H]1O  16.4
N[C@@]1(S)[C@@H](C=O)[C@H]1O  16.4
[NH3+]C([S-])(C=O)/C=C/O  21.2